Isomers, calculated energies in kcal/mol (gas phase, electronic energies; best shapes found; ±0.6 kcal/mol)

N=C1CCCCC1N  0
N=CC1(N)CCCC1  7
NCC1(N)C=CCC1  12
N[C@@H]1[C@H]2CCC[C@@]12N  22
N[C@@]12CCC[C-]1[C@H]2[NH3+]  81